Computed barriers and reaction energies (electronic energies, gas phase; reactants and products apart; closed-shell steps only; machine-learned potential)

C=C[C:1]1([F:2])[O:3][NH:4]C=[C:5]1N>>C=C[C:1](=[O:3])[C:5](N)(C=[NH:4])[F:2]
broken C1–F2, O3–N4; formed F2–C5
activation energy 24 ± 1 kcal/mol   ΔE -35 ± 1 kcal/mol

N[C:4]1=C[NH:3]OC1(F)[CH:2]=[CH2:1]>>N[C@@:4]12C=[N:3]O[C@]1(F)[C@@H:2]2[CH3:1]
broken N3–H5; formed C1–H5, C2–C4
activation energy 40 ± 1 kcal/mol   ΔE 2 ± 1 kcal/mol

C=C[C:1]1(F)[O:2][NH:3][CH:4]=[C:5]1N>>C=C[C:1](F)=[O:2].N[C:5]#[C:4][NH2:3]
broken C1–C5, O2–N3, C4–H6; formed N3–H6
activation energy 79 ± 1 kcal/mol   ΔE -1 ± 1 kcal/mol

C/[N:1]=C(\N)[CH2:2]SN>>C[NH:1]/C(N)=[CH:2]/SN
broken C2–H3; formed N1–H3
activation energy 53 ± 1 kcal/mol   ΔE 6 ± 1 kcal/mol

C/N=C(\N)[CH2:1][S:2][NH2:3]>>C/N=C(\N)[CH:1]=[S:2].[NH3:3]
broken C1–H4, S2–N3; formed N3–H4
activation energy 54 ± 1 kcal/mol   ΔE 8 ± 1 kcal/mol

C/N=[C:1](\[NH2:2])[CH2:3]SN>>CN=[C:1]=[CH:3]SN.[NH3:2]
broken C1–N2, C3–H4; formed N2–H4
activation energy 74 ± 1 kcal/mol   ΔE 34 ± 1 kcal/mol

CS/[N:1]=[C:2](\C)Cl.O=CC(O)[OH:3]>>CS[NH:1][C@@:2](C)(Cl)[O:3][C@@H](O)C=O
broken O3–H4; formed N1–H4, C2–O3
activation energy 46 ± 1 kcal/mol   ΔE -10 ± 1 kcal/mol

CS/[N:1]=[C:2](\C)Cl.O=C[CH:3](O)O>>CS[N:1]([CH:2](C)Cl)[C:3](O)(O)C=O
broken C3–H4; formed N1–C3, C2–H4
activation energy 48 ± 2 kcal/mol   ΔE -18 ± 1 kcal/mol

ClC1=CCNN[C:2]1([OH:1])[SH:3]>>ClC1=CCNN[C:2]1=[O:1].[SH2:3]
broken O1–H4, C2–S3; formed S3–H4
activation energy 27 ± 1 kcal/mol   ΔE -3 ± 1 kcal/mol

ClC1=CCNN[C:2]1([OH:1])[SH:3]>>ClC1=CCNN[C:2]1=[S:3].[OH2:1]
broken O1–C2, S3–H4; formed O1–H4
activation energy 35 ± 1 kcal/mol   ΔE -1 ± 1 kcal/mol

O[C:1]1([SH:2])NN[CH2:3]C=C1Cl>>O[C:1]1=C(Cl)C=[CH:3]NN1.[SH2:2]
broken C1–S2, C3–H4; formed S2–H4
activation energy 42 ± 1 kcal/mol   ΔE 14 ± 1 kcal/mol

S[C:2]1([OH:1])C(Cl)=CCN[NH:3]1>>S[C:2](/C(Cl)=C\CN[NH2:3])=[O:1]
broken O1–H4, C2–N3; formed N3–H4
activation energy 42 ± 1 kcal/mol   ΔE 3 ± 1 kcal/mol

OC1([SH:1])NNC[CH:2]=[C:3]1Cl>>O[C@]12NNC[CH2:2][C@@:3]1(Cl)[S:1]2
broken S1–H4; formed S1–C3, C2–H4
activation energy 63 ± 1 kcal/mol   ΔE 5 ± 1 kcal/mol

CN1[C:1](C)=[CH:2][CH2:3][CH:4]1[Cl:5]>>CN1[C:1](C)([Cl:5])[CH2:2][CH:3]=[CH:4]1
broken C3–H6, C4–Cl5; formed C1–Cl5, C2–H6
activation energy 47 ± 1 kcal/mol   ΔE 1 ± 1 kcal/mol

C[C:1]1=[CH:2]CC(Cl)[N:3]1C>>C[C:1]#[C:2]CC(Cl)[NH:3]C
broken C1–N3, C2–H4; formed N3–H4
activation energy 110 ± 1 kcal/mol   ΔE 28 ± 1 kcal/mol

CC/C(=[C:3](/CC)O[CH:2]=[CH2:1])[OH:4]>>CCC([C@:3]1(CC)O[C@@H:2]1[CH3:1])=[O:4]
broken O4–H5; formed C1–H5, C2–C3
activation energy 61 ± 2 kcal/mol   ΔE -13 ± 1 kcal/mol

C=C[O:1]/[C:2](=C(/O)CC)[CH2:3]C>>C=C[OH:1].CCC(O)=[C:2]=[CH:3]C
broken O1–C2, C3–H4; formed O1–H4
activation energy 89 ± 1 kcal/mol   ΔE 28 ± 1 kcal/mol

C#C[C@:1]1(C)[CH2:2][C@:3]12C=CC=[O+:4]2>>C#C[C:1]1(C)[C:3](=[CH2:2])C=CC=[O+:4]1
broken C1–C2, C3–O4; formed C1–O4
activation energy 38 ± 1 kcal/mol   ΔE -1 ± 1 kcal/mol

CO[C@@H](C)[C@@](C)(Cl)C/[CH:1]=C/[NH2:2]>>CO[C@@H](C)[C@@](C)(Cl)C[CH2:1]C=[NH:2]
broken N2–H3; formed C1–H3
activation energy 67 ± 1 kcal/mol   ΔE -2 ± 1 kcal/mol

N[CH:1]1N(CO)C[Si]2(OO2)[S:2]1>>N/[CH:1]=[N+](/CO)C[Si]1([S-:2])OO1
broken C1–S2
activation energy 5 ± 1 kcal/mol   ΔE -10 ± 1 kcal/mol

NC1S[Si]2(C[N:1]1[CH2:2][OH:3])OO2>>NC1S[Si]2(C[NH:1]1)OO2.[CH2:2]=[O:3]
broken N1–C2, O3–H4; formed N1–H4
activation energy 46 ± 1 kcal/mol   ΔE 18 ± 1 kcal/mol

C1[C@H:1]([C@H:2]2O[CH2:3]2)[Br+:4]1>>C([CH:1]1[CH:2]=[O+][CH2:3]1)[Br:4]
broken C1–Br4, C2–C3; formed C1–C3
activation energy 15 ± 1 kcal/mol   ΔE -19 ± 1 kcal/mol

C1[C@H:1]([C@H:2]2O[CH2:3]2)[Br+:4]1>>C(/[CH:1]=[CH:2]\[O+]=[CH2:3])[Br:4]
broken C1–Br4, C2–C3
activation energy 18 ± 1 kcal/mol   ΔE -8 ± 1 kcal/mol

COC(=O)[CH2:1][S:2](=O)(=O)[Cl:3]>>COC(=O)[CH:1]=[S:2](=O)=O.[ClH:3]
broken C1–H4, S2–Cl3; formed Cl3–H4
activation energy 56 ± 1 kcal/mol   ΔE 33 ± 1 kcal/mol

COC([CH2:1]S(=O)(=O)Cl)=[O:2]>>CO/C(=[CH:1]/S(=O)(=O)Cl)[OH:2]
broken C1–H3; formed O2–H3
activation energy 61 ± 1 kcal/mol   ΔE 13 ± 1 kcal/mol

COC(=O)[CH2:1]S(=O)(Cl)=[O:2]>>COC(=O)[CH:1]=S(=O)(Cl)[OH:2]
broken C1–H3; formed O2–H3
activation energy 63 ± 1 kcal/mol   ΔE 34 ± 1 kcal/mol

CO[C:3](=O)[CH2:1]S(=O)(Cl)=[O:2]>>CO[C:3](=O)[O:2]S(=O)(Cl)=[CH2:1]
broken C1–C3; formed O2–C3
activation energy 72 ± 1 kcal/mol   ΔE 52 ± 1 kcal/mol

CC[C:4](Br)=C=[N:3][O:2][CH2:1]C>>CC[CH:4](Br)C#[N:3].C[CH:1]=[O:2]
broken C1–H5, O2–N3; formed C4–H5
activation energy 20 ± 1 kcal/mol   ΔE -52 ± 1 kcal/mol

CCC(Br)=[C:3]=N[O:2][CH2:1]C>>CC/C(Br)=[C:3](\N=[O:2])[CH2:1]C
broken C1–O2; formed C1–C3
activation energy 69 ± 1 kcal/mol   ΔE -15 ± 1 kcal/mol